Calculated reactions, lowest barriers found (gas phase, electronic energies; reactants and products apart; closed-shell steps only; from a machine-learned potential)

reactant: CS(=O)CC(C=O)CO
product: [CH2-][S+]1CC(CO)C(O)O1
barrier: 42.5 ± 0.6 kcal/mol
reaction energy: 20.7 ± 0.6 kcal/mol

reactant: CS(=O)CC(C=O)CO
product: C[S+](O)[CH-]C(C=O)CO
barrier: 51.6 ± 0.6 kcal/mol
reaction energy: 28.4 ± 0.6 kcal/mol

reactant: CS(=O)CC(C=O)CO
product: C[S+]1[CH-]C(CO)C(O)O1
barrier: 53.0 ± 0.7 kcal/mol
reaction energy: 34.1 ± 0.6 kcal/mol

reactant: CS(=O)CC(C=O)CO
product: [CH2-][S+](O)CC(C=O)CO
barrier: 55.1 ± 0.6 kcal/mol
reaction energy: 31.4 ± 0.6 kcal/mol

reactant: CS(=O)CC(C=O)CO
product: CS(=O)C/C(=C/O)CO
barrier: 70.8 ± 0.7 kcal/mol
reaction energy: 8.5 ± 0.7 kcal/mol

reactant: C1=CSOSC=C1.O=C1SC(=O)C1=O
product: O=C1SC(=O)C12O[C@@H]1C=C[C@H]2SOS1
barrier: 22.2 ± 1.0 kcal/mol
reaction energy: -21.4 ± 1.0 kcal/mol

reactant: C1=CSOSC=C1.O=C1SC(=O)C1=O
product: O=C1S[C@@]2(O[C@H]3C=C[C@@H]2SOS3)C1=O
barrier: 28.3 ± 1.1 kcal/mol
reaction energy: -15.9 ± 1.1 kcal/mol

reactant: C1=CSOSC=C1.O=C1SC(=O)C1=O
product: O=S=C/C=C\C1SSC(=O)C(=O)C1=O
barrier: 34.6 ± 1.1 kcal/mol
reaction energy: -26.0 ± 1.0 kcal/mol

reactant: FC1N=C1CBr.N#COCBr
product: N=C(OCBr)N1/C(=C/Br)C1F
barrier: 31.6 ± 0.8 kcal/mol
reaction energy: -18.8 ± 0.8 kcal/mol

reactant: FC1N=C1CBr.N#COCBr
product: N=C(OCBr)N1C(F)=C1CBr
barrier: 47.8 ± 0.8 kcal/mol
reaction energy: 13.6 ± 0.8 kcal/mol

reactant: FC1N=C1CBr.N#COCBr
product: FC1N=C(OCBr)N=C1CBr
barrier: 60.8 ± 2.2 kcal/mol
reaction energy: -62.7 ± 0.8 kcal/mol

reactant: CC(=O)/C(Br)=C(\C)O
product: C=C(O)/C(Br)=C(\C)O
barrier: 66.5 ± 0.6 kcal/mol
reaction energy: 14.2 ± 0.6 kcal/mol

reactant: CC(=O)/C(Br)=C(\C)O
product: C=C=C(Br)C(C)=O.O
barrier: 87.5 ± 0.6 kcal/mol
reaction energy: 35.6 ± 0.6 kcal/mol

reactant: CC(=O)/C(Br)=C(\C)O
product: C=C([O-])/C(Br)=C(\C)[OH2+]
barrier: 124.7 ± 0.6 kcal/mol
reaction energy: 94.8 ± 0.6 kcal/mol

reactant: O=C=C1OCCOCC1=S
product: O=C=C1OCCOC=C1S
barrier: 55.9 ± 0.7 kcal/mol
reaction energy: 7.0 ± 0.7 kcal/mol

reactant: O=C=C1OCCOCC1=S
product: C=COCC(=S)C(=O)C=O
barrier: 63.5 ± 0.7 kcal/mol
reaction energy: 4.3 ± 0.7 kcal/mol

reactant: O=C=C1OCCOCC1=S
product: C=C(S)C(=C=O)OCC=O
barrier: 65.9 ± 0.7 kcal/mol
reaction energy: 8.7 ± 0.7 kcal/mol

reactant: O=C=C1OCCOCC1=S
product: O=C=C=C(S)COCC=O
barrier: 72.9 ± 0.7 kcal/mol
reaction energy: 13.2 ± 0.7 kcal/mol

reactant: O=C=C1OCCOCC1=S
product: CCOC(=C=O)C(=S)C=O
barrier: 91.4 ± 2.1 kcal/mol
reaction energy: -5.3 ± 0.7 kcal/mol

reactant: CNC(Cl)OCCl
product: C/N=C/OCCl.Cl
barrier: 19.9 ± 0.5 kcal/mol
reaction energy: 10.7 ± 0.5 kcal/mol

reactant: CNC(Cl)OCCl
product: CNC=O.ClCCl
barrier: 56.7 ± 0.5 kcal/mol
reaction energy: -1.2 ± 0.5 kcal/mol

reactant: CNC(Cl)OCCl
product: CNCCl.O=CCl
barrier: 73.8 ± 0.5 kcal/mol
reaction energy: 5.7 ± 0.5 kcal/mol

reactant: CNC(Cl)OCCl
product: CCl.N=COCCl
barrier: 77.7 ± 0.5 kcal/mol
reaction energy: 12.5 ± 0.5 kcal/mol